Loss of methane: 6 computed examples (gas phase, electronic energies; products apart; closed-shell steps only; machine-learned potential)

(barrier, reaction energy; kcal/mol)
- CC(/N=C\O)NO → C.O=C/N=C/NO: 57.1 ± 0.5, 7.2 ± 0.5
- CC/C(=C/N)C(C)N → C.CC/C(C=N)=C/N: 66.8 ± 0.6, 7.0 ± 0.6
- COCC(=C=O)Cc1ccncc1 → C.O=C=C(C=O)Cc1ccncc1: 90.1 ± 2.2, -7.7 ± 0.9
- CC(=O)NC(=O)C(=O)Oc1ccccc1 → C.O=C=NC(=O)C(=O)Oc1ccccc1: 91.8 ± 1.1, 20.5 ± 1.1
- CC(C)(C)CC(=C=O)C(C)(C)C → C.CC(C)=CC(=C=O)C(C)(C)C: 108.3 ± 0.5, 15.4 ± 0.5
- CCOC(F)C(C)(C)N → C.CCO/C(F)=C(\C)N: 113.5 ± 0.7, 25.3 ± 0.6